Calculated reactions (electronic energies, gas phase; relative to separate molecules; closed-shell steps only)

From N/C=N/CCl.N=NOC(=N)N

| product | barrier (kcal/mol) |
|---|---|
| N=NOC(N)(N)C(N)/N=C\Cl | 41.9 ± 0.8 |
| N=NOC(N)(N)C(N)/N=C/Cl | 47.6 ± 0.8 |

---

From O=C(O)NC(F)S

| product | barrier (kcal/mol) |
|---|---|
| FC=S.N=C(O)O | 37.1 ± 0.5 |
| F.O=C(O)NC=S | 37.4 ± 0.5 |
| O=C(O)[NH2+]C(F)[S-] | 47.2 ± 0.5 |
| FC=S.NC(=O)O | 51.7 ± 0.5 |
| F.O=C(O)/N=C/S | 53.4 ± 0.5 |
| OC(O)=NC(F)S | 53.9 ± 0.5 |
| N=CS.O=C(O)F | 54.2 ± 0.5 |
| O.O=C=NC(F)S | 59.5 ± 0.5 |

---

From C=CC(S)NN.N=C1N=C1C(=O)F

| product | barrier (kcal/mol) |
|---|---|
| NNC(S)CC/N=C1N=C/1C(=O)F | 60.9 ± 0.9 |

---

From Cl/C=C(/c1cccs1)C1CC1

| product | barrier (kcal/mol) |
|---|---|
| C=CC/C(=C\Cl)c1cccs1 | 61.2 ± 2.1 |
| ClC[C@]1(c2cccs2)[C@H]2C[C@H]21 | 103.4 ± 0.8 |